Loss of ethanol: 8 computed examples (gas phase, no zero-point energy; closed-shell steps only; ±0.5 kcal/mol)

(barrier; kcal/mol)
CCOC/N=C(\C)Cl → C=NC(=C)Cl.CCO: 52.7
CCOC(N)C(N)=O → CCO.N=CC(N)=O: 60.1
CCO/C(N)=C/F → CCO.N=C=CF: 62.6
CCOC(C)C[SiH3] → C/C=C/[SiH3].CCO: 63.6
CCOC(C)C[SiH3] → C=CC[SiH3].CCO: 70.3
CCOC(F)(CC)CP → CC/C(F)=C\P.CCO: 71.2
CCOC(F)(CC)CP → CC/C(F)=C/P.CCO: 71.9
CCN(CC)CO → C=NCC.CCO: 94.0